Computed reactions, easiest found (electronic energies, gas phase; reactants and products apart; closed-shell steps only; ±0.5 kcal/mol)

product, reaction energy, barrier (kcal/mol)

# CN1CC(F)CN1
CN1C=CCN1.F	12	61
CN1CC=CN1.F	13	66
C=NCC(F)CN	-12	72
CN1CC(CF)N1	22	91

---

# CSCC(=O)O.O=CC1OC1=O
CSCC(=O)O[C@]1(O)O[C@@H]1C=O	-10	10